Computed reactant, transition state and product (gas phase, electronic energies; machine-learned potential, ±0.4 kcal/mol)

C=C(F)N(C)O → C=NC(=C)F.O (loss of water)

Start (Å)
C 0.262 -0.466 -1.907
C 0.585 0.153 -0.780
F 1.334 1.264 -0.786
N 0.309 -0.208 0.547
C -0.399 0.821 1.303
O -0.516 -1.364 0.541
H -0.362 -1.339 -1.875
H 0.638 -0.086 -2.842
H -0.456 0.505 2.339
H 0.167 1.745 1.237
H -1.406 0.970 0.907
H 0.068 -2.046 0.882

Saddle point (Å), 65.7 kcal/mol above the start
C 0.465 -0.311 -1.848
C 0.873 0.152 -0.678
F 1.865 1.054 -0.591
N 0.493 -0.171 0.647
C -0.235 0.793 1.298
O -1.111 -1.188 0.283
H -0.341 -1.018 -1.894
H 0.950 0.049 -2.740
H -0.090 0.819 2.371
H -0.416 1.735 0.787
H -1.214 -0.044 1.021
H -1.017 -1.921 0.910

Product (Å), -30.6 kcal/mol from the start
C 0.385 -0.158 -1.787
C 0.617 0.622 -0.736
F 1.410 1.706 -0.852
N 0.077 0.391 0.519
C 0.337 1.205 1.468
O -1.616 -2.005 0.245
H -0.258 -1.014 -1.664
H 0.826 0.071 -2.743
H -0.098 1.006 2.439
H 0.968 2.079 1.343
H -1.079 -1.242 0.503
H -1.346 -2.712 0.831

Changing bonds at start, saddle and product (Å; atoms numbered as listed): N4–O6 1.42, 1.93, 2.95; C5–H11 1.09, 1.32, 2.99; O6–H11 2.52, 1.37, 0.97